Loss of methanol: 10 computed examples (electronic energies, gas phase; products apart; closed-shell steps only; machine-learned potential, ±0.6 kcal/mol)

(reaction energy, barrier; kcal/mol)
COC(C)C(=O)OCN → C=CC(=O)OCN.CO: +16, 74
COC1CN=C1C → CC1=NC=C1.CO: +50, 89
C=C(C)C(C)N(C)OC → C=C(C)/C(C)=N\C.CO: -20, 60
COCC(N)CF → C=C(N)CF.CO: +12, 75
C=CCC(N)(CO)OC → C=CCC(=N)CO.CO: +14, 52
CCC(/N=C(/P)Cl)OC → CC/C=N/C(=P)Cl.CO: +20, 58
CC[C@@H]1C[C@@H](OC)O1 → CCC1C=CO1.CO: +31, 73
CCC(/N=C(/P)Cl)OC → C/C=C/N=C(/P)Cl.CO: +17, 74
COP1CO[SiH2]C1C → CC1[SiH2]OC=P1.CO: +30, 67
CO/C(CS)=C(\C)CBr → CC(=C=CS)CBr.CO: +30, 75